Easiest reactions found, calculated (gas phase, electronic energies; relative to separate molecules; machine-learned potential, ±2 kJ/mol)

Start: C=COC.COC(=O)OCCCO

| product | barrier (kJ/mol) | reaction energy (kJ/mol) |
|---|---|---|
| COC(=O)OCCCOC(C)OC | 195 | -89 |
| COCCOCCCOC(=O)OC | 283 | -44 |
| COC(=O)OCC[C@H](O)[C@@H](C)OC | 383 | -110 |